Calculated barriers (gas phase, no zero-point energy; relative to separate molecules)

# CC1=N[C@](S)(CO)[C@@H]1C
- C/C=C(C)/N=C(/S)CO: Ea = 32 ± 1 kcal/mol
- CC1=[NH+][C@]([S-])(CO)[C@@H]1C: Ea = 36 ± 1 kcal/mol
- C/C=C(/S)CO.CC#N: Ea = 52 ± 2 kcal/mol
- C=O.C[C@H]1N=C(S)[C@@H]1C: Ea = 60 ± 1 kcal/mol
- CC/C(C)=N\C(=S)CO: Ea = 63 ± 1 kcal/mol
- C=C1N[C@](S)(CO)[C@@H]1C: Ea = 77 ± 1 kcal/mol

* * *

# CC(=C=C(Br)NO)C(C)N
- C/C(=C/C(Br)=[NH+]\[O-])C(C)N: Ea = 26 ± 1 kcal/mol
- Br.CC(=C=C=NO)C(C)N: Ea = 29 ± 1 kcal/mol
- C/C(=C\C(Br)=N\O)C(C)N: Ea = 47 ± 1 kcal/mol
- C=CC(C)=C=C(Br)NO.N: Ea = 78 ± 1 kcal/mol

* * *

# C=P.COCOCC(C)C
- COPCCOCC(C)C: Ea = 50 ± 1 kcal/mol
- COCCPOCC(C)C: Ea = 54 ± 1 kcal/mol
- COCOCC(C)CCP: Ea = 69 ± 1 kcal/mol